Isomers by computed energy, kJ/mol (electronic energies, gas phase; best shapes found; from a machine-learned potential, ±3 kJ/mol)

NC1=C=CC(N)=NCC1 < NC1=CC2=C(N)CCN12 < [NH-]C1=CC2=C(N)CC[NH+]12 < NC1=CC[NH+]2C(N)=C[C-]12
0, 43, 121, 180

CC#C\C=C/C=C\C=C/N < CC#C/C=C\C/C=C\C=N < CC1=C=CC=CC1/C=C\N < CC#C/C=C\C=C/C[C]N
0, 23, 84, 156

C[C@@H]1OC(=S)S[C@H]1O < C=CC(O)SC(=O)S < CC(OC=S)C(O)=S < CC(C=O)OC(=S)S < C/C(=C\O)OC(=S)S
0, 35, 36, 51, 95

C[C@@H](N)[C@H](S)CNC=O < C[C@@H](NC=O)[C@H](S)CN < C[C@@]1(N)[C@H](S)CN[C@H]1O < C[C@@H](N)[C@H]1CN[C@@H](O)S1
0, 15, 40, 44

CC1(C)SSC=C1F < CC(C)(F)C1=CSS1 < CC(C)=C(F)C=S=S < CC(=S)C(C)(F)C=S < CC1(C)SC1(F)C=S < CS/C(C)=C(/F)C=S
0, 19, 58, 61, 63, 67

CC1=N[C@@H](C)[C@H](C)[SiH2]1 < CC1=N[C@@H](C)[C@@H](C)[SiH2]1 < C=C[SiH2]C(C)/N=C/C < C/C=N/C(C)[SiH]1CC1 < C/C=N/C(C)CC=[SiH2] < C=C[SiH-]C(C)/[NH+]=C/C
0, 4, 79, 114, 170, 256

C#CC1=C2SSC=C2C1=C < C=C=C1C(=C)C(=C=S)C1=S < C#CC1=C(C)C(=C=S)C1=S < C#CC(=C=S)C(C)=C=C=S
0, 20, 24, 62

C=C(C=S)OCC(=O)Cl < C=C(C=O)OCC(=S)Cl < C=C1OC[C@@]2(Cl)O[C@@H]1S2
0, 35, 51

CC1=C(F)CCCC1=S < CC1=C(S)CCC=C1F < CC1=C(F)CCC=C1S < C[C@@]12C(=S)CC[C@@H]1[C@H]2F < CC1=C2S[C@@H]2CC[C@@H]1F < C=CC(=S)C(C)C(=C)F < CC1=C2CCCC1(F)S2
0, 34, 38, 80, 111, 126, 217

OC[C@@H]1CC[C@H](O)N1 < OC[C@@H]1C[C@H](O)CN1 < OC[C@H]1NCC[C@H]1O < CC(CO)NCC=O < CNC(CO)CC=O
0, 24, 28, 62, 65